Computed activation energies (gas phase, no zero-point energy; relative to separate molecules; ±0.04 eV)

reaction, barrier (eV)
CC/C(Br)=N\O.O=C1CC(S)O1>>CC/C(Br)=N\OC(=O)CC(O)S,1.61